[1,5] shift of a group, calculated barrier (gas phase, electronic energies; closed-shell steps only)

barrier in kcal/mol
NCC(F)=C=C1CCOC1=S>>NCSC1=C(C#CF)CCO1  69 ± 1
S=c1nc(Cl)oo1>>O=C(Cl)/N=C1\OS1  3 ± 1
CC(=O)N\C=C/C=C/C=C\CF>>C=C/C=C\C(F)/C=C\NC(C)=O  55 ± 1
C=C(C=C=NC)/C=C/C>>C/C=C/C(=C/C#N)CC  50 ± 2
CCOC(O)=C=C=O>>CCOC#CC(=O)O  71 ± 1
O=NC1=COC1>>O=CC1=NOC1  23 ± 1